Isomers, calculated energies in kcal/mol (gas phase, electronic energies; best shapes found; machine-learned potential, ±0.4 kcal/mol)

C=C=C(O)Br < OCC#CBr < Br/C=C1\CO1 < OC1=C(Br)C1 < O/C=C\[C]Br
0.0, 7.0, 7.2, 18.0, 22.6